Isomers, calculated energies in kcal/mol (electronic energies, gas phase; best shapes found; machine-learned potential)

C[C@H]1C[C@@H](C)C1=O < CCCC(C)=C=O < C=C(C)/C(O)=C/C < CC1=C(O)C(C)C1 < C=C=C(O)C(C)C
0, 5 ± 1, 6 ± 1, 14 ± 1, 24 ± 1

C/C=C1\C=C[SiH2]C1 ≈ C=CC1=CC[SiH2]C1 < CCC1=CC=[SiH]C1 < C[C@H]1C2=C[C@@H]1[SiH2]C2
0, 0, 22 ± 1, 71 ± 1

COC(=S)/C(CN)=C(\C)F < C=C(F)/C(C[NH3+])=C(/[S-])OC < CO/C([S-])=C1/C[NH2+]C1(C)F
0, 19 ± 1, 37 ± 1

CC(/C=N\CC=O)=N/N ≈ CC1(N=N)C=NCCO1 < C=C/N=C\C(C)(O)N=N < CC1(N[NH-])C=[N+]=CCO1
0, 0, 10 ± 1, 41 ± 2

C=C(C)N=[PH]1OCCN1C < CC(C)=NPN(C)CC=O < C=C(C)N1OCCN(C)P1
0, 14 ± 1, 51 ± 1

N[C@H]1OCN[C@]1(O)Cl < NCOC(N)C(=O)Cl < NCO[C@H]1N[C@]1(O)Cl
0, 2 ± 1, 31 ± 1